Calculated reaction energies (gas phase, electronic energies; ±2 kcal/mol)

reactant: S=C=C=[C:1]1[BH:2][CH2:3]1
product: [S+]#CC#[C:1][CH:3]=[BH2-:2]
bonds: broken C1-B2, C3-H4; formed B2-H4
reaction energy: -23.7 kcal/mol